Loss of hydrogen sulfide, calculated reaction energy and barrier (gas phase, electronic energies; products apart; closed-shell steps only)

(reaction energy, barrier; eV)
C[C@@H](O)[C@@H](C)C=C=C(O)S>>C[C@@H](O)[C@@H](C)C=C=C=O.S  0.56 ± 0.03  2.27 ± 0.03
C[C@@H]1CN=N[C@H](Cl)[C@H]1N(C)S>>C=N[C@H]1[C@H](C)CN=N[C@@H]1Cl.S  0.17 ± 0.03  2.75 ± 0.09
CN[C@@H]1C[C@H](S)C[Si@H]1C>>CN[C@@H]1C=CC[Si@H]1C.S  0.83 ± 0.03  3.08 ± 0.03
CCC(C)(CSS)NC>>CCC(C)(C=S)NC.S  1.01 ± 0.03  3.10 ± 0.03
CCCC#CCCS>>C=CC#CCCC.S  0.85 ± 0.02  3.18 ± 0.02
FC[C@@H]1C[C@H]1S>>FCC1C=C1.S  2.04 ± 0.02  3.84 ± 0.09